Substituent effects on [R]CC=[NH2+], calculated (gas phase, no zero-point energy; products in contact; closed-shell steps only; lowest routes found; from a machine-learned potential, ±0.4 kcal/mol)

R = benzyl: [NH2+]=CCCc1ccccc1 → C#[NH+].CCc1ccccc1

| R | barrier relative to R = H (kcal/mol) | reaction energy (kcal/mol) |
|---|---|---|
| ethyl | -4.2 | 55.7 |
| H | 0.0 | 49.6 |
| tert-butyl | -5.3 | 52.8 |
| chloromethyl | 0.1 | 41.6 |
| vinyl | -38.1 | 49.6 |
| isopropenyl | -1.2 | 45.3 |
| ethynyl | 4.6 | 41.3 |
| cyclobutyl | -5.5 | 52.5 |
| benzyl | -0.3 | 62.9 |
| carboxymethyl | -10.9 | 38.1 |
| methoxymethyl | -4.1 | 48.2 |
(R = H: 92.3 kcal/mol)